Computed reactions, easiest found (electronic energies, gas phase; products apart)

{"reactant": "C/C(=C\\Br)C1(F)CC1", "reactions_kj_mol": [{"product": "CC1=C(F)CCC1Br", "reaction_energy": -126, "barrier": 210, "error": 9, "type": "[1,3] shift of a group"}, {"product": "C=CC(F)/C(C)=C/Br", "reaction_energy": -26, "barrier": 271, "error": 2}, {"product": "C=C(CF)/C(C)=C/Br", "reaction_energy": -34, "barrier": 284, "error": 9}, {"product": "C/C(=C\\Br)C1=CC1.F", "reaction_energy": 134, "barrier": 308, "error": 2, "type": "loss of hydrogen fluoride"}]}